Calculated reactions (gas phase, electronic energies; relative to separate molecules; closed-shell steps only; from a machine-learned potential)

reaction, barrier (kcal/mol)
COC[S+]=C=NCC(C)C>>COCC1=[N+](CC(C)C)S1  64.6 ± 2.1
OC(O)([SiH3])Cc1ccncc1>>O.O=C([SiH3])Cc1ccncc1  45.9 ± 0.8
OC(O)([SiH3])Cc1ccncc1>>C=C1C=CN=CC1.O=C(O)[SiH3]  51.9 ± 0.8
OC(O)([SiH3])Cc1ccncc1>>OC1(O)CC2=CC(N=CC2)[SiH2]1  68.4 ± 0.8
OC(O)([SiH3])Cc1ccncc1>>O[C@]1([SiH3])C[C@]2(C=CN=CC2)O1  78.8 ± 0.8
OC(O)([SiH3])Cc1ccncc1>>C=C1C=CN=CC1.OC(O)=[SiH2]  81.8 ± 0.8
CC(N)C#CF.CC(N)C=O>>CC(N)=C=C(F)[C@H](O)[C@H](C)N  23.0 ± 0.8